Loss of bromomethane: 5 computed examples (electronic energies, gas phase; products apart, ions in contact; closed-shell steps only; ±0.6 kcal/mol)

barrier, reaction energy in kcal/mol
CCC(C)(CBr)NC>>CBr.CC/C(C)=N/C  79.9  16.4
CCC(C)(CBr)NC>>CBr.CC/C(C)=N\C  79.9  17.2
CCC(C)(CBr)NC>>C=C(CC)NC.CBr  81.4  19.6
COC[S+](C)CBr>>CBr.CO/C=[S+]\C  71.2  6.4
C=C(CN)C(Br)OC>>C=C(C=O)CN.CBr  67.9  3.8